Computed activation energies (electronic energies, gas phase; closed-shell steps only; from a machine-learned potential)

Reactant: CC(=O)Cc1nccc(CN)n1
Product: C=C1N=C(CN)C=CN1.C=C=O
Barrier: 58.4 ± 0.8 kcal/mol

Reactant: CC(=O)Cc1nccc(CN)n1
Product: CC(=O)/C=C1/N=CC=C(CN)N1
Barrier: 59.7 ± 0.8 kcal/mol

* * *

Reactant: FC(F)(F)Oc1ccnc(Br)n1
Product: O=c1ccnc(Br)n1C(F)(F)F
Barrier: 66.8 ± 0.8 kcal/mol

Reactant: FC(F)(F)Oc1ccnc(Br)n1
Product: Fc1ccnc(Br)n1.O=C(F)F
Barrier: 69.9 ± 0.9 kcal/mol

Reactant: FC(F)(F)Oc1ccnc(Br)n1
Product: FC1C=C=NC(Br)=N1.O=C(F)F
Barrier: 108.2 ± 0.8 kcal/mol

Reactant: FC(F)(F)Oc1ccnc(Br)n1
Product: FC(F)(F)OC1=C=CN=C(Br)N1
Barrier: 129.3 ± 0.8 kcal/mol

* * *

Reactant: Nc1ncccn1
Product: N=c1nccc[nH]1
Barrier: 52.2 ± 0.5 kcal/mol

Reactant: Nc1ncccn1
Product: N[C@@]12N=C[C@@H]1C=N2
Barrier: 87.4 ± 0.5 kcal/mol

Reactant: Nc1ncccn1
Product: N=C1N=CCC=N1
Barrier: 90.3 ± 0.5 kcal/mol

* * *

Reactant: FC(F)(F)Oc1ccnc(C(F)(F)F)n1
Product: FC(F)=C1N=CC(F)C(OC(F)(F)F)=N1
Barrier: 104.9 ± 1.1 kcal/mol

Reactant: FC(F)(F)Oc1ccnc(C(F)(F)F)n1
Product: FC1C=C=NC(C(F)(F)F)=N1.O=C(F)F
Barrier: 108.5 ± 1.1 kcal/mol

* * *

Reactant: CC(C)(C)c1ccnc(C2CC2)n1
Product: C/C=C/c1nccc(C(C)(C)C)n1
Barrier: 63.5 ± 2.2 kcal/mol

* * *

Reactant: CS(=O)c1nccc(-c2cccs2)n1
Product: [CH2-][S+](O)c1nccc(-c2cccs2)n1
Barrier: 51.1 ± 1.0 kcal/mol